Calculated reaction energies (electronic energies, gas phase; reactants and products apart; closed-shell steps only; from a machine-learned potential)

C/[CH:2]=N\[NH:3]CO.O=C1CC=C1[SH:1] → C[CH2:2]/N=[N:3]/CO.O=C1CC=C1[SH:1] (exchange): broken S1–H4, N3–H5; formed S1–H5, H4–C2; ΔE +12 ± 4 kJ/mol

S[C@@H]1C[C@H]1[C@@H:2]([PH2:1])[Cl:3] → S[C@@H]1C[C@H]1[CH:2]=[PH:1].[ClH:3] (loss of hydrogen chloride): broken P1–H4, C2–Cl3; formed Cl3–H4; ΔE +58 ± 2 kJ/mol

P[C@@H](Cl)[C@@H:1]1C[C@H:2]1[SH:3] → PC(Cl)[CH2:1]C[CH:2]=[S:3] (rearrangement): broken C1–C2, S3–H4; formed C1–H4; ΔE -31 ± 2 kJ/mol

P[C@@H](Cl)[C@@H]1[CH2:1][C@H:2]1[SH:3] → P[C@@H](Cl)[C@H]([CH3:1])[CH:2]=[S:3] (rearrangement): broken C1–C2, S3–H4; formed C1–H4; ΔE -31 ± 2 kJ/mol

C[CH2:1]C(C(F)=[C:3]=O)=[C:2]=S → C[CH:1]1/C(=C(/F)[CH:3]=O)[C:2]1=S (rearrangement): broken C1–H4; formed C1–C2, C3–H4; ΔE +38 ± 3 kJ/mol

O=C=C(F)[C:3](=C=[S:4])[CH2:2][CH3:1] → O=C=C(F)[C:3]#C[SH:4].[CH2:1]=[CH2:2] (loss of ethylene): broken C1–H5, C2–C3; formed S4–H5; ΔE +166 ± 3 kJ/mol

C[CH2:1]C(C(F)=C=O)=[C:2]=S → C/[CH:1]=C(\C(F)=C=O)[CH:2]=S ([1,3] hydrogen shift): broken C1–H3; formed C2–H3; ΔE -15 ± 3 kJ/mol

FC1=NCN[C:1]1([F:2])[SH:3] → FC1=NCN[C:1]1=[S:3].[FH:2] (loss of hydrogen fluoride): broken C1–F2, S3–H4; formed F2–H4; ΔE -26 ± 2 kJ/mol

FC1=NC[NH:1][C:2]1(S)[F:3] → FC1=NC[N:1]=[C:2]1S.[FH:3] (loss of hydrogen fluoride): broken N1–H4, C2–F3; formed F3–H4; ΔE +3 ± 2 kJ/mol

FC1=N[CH2:1]N[C:2]1(S)[F:3] → Fc1n[cH:1][nH][c:2]1S.[FH:3] (loss of hydrogen fluoride): broken C1–H4, C2–F3; formed F3–H4; ΔE -20 ± 2 kJ/mol

FC1=N[CH2:1]N[C:2]1(F)[SH:3] → Fc1n[cH:1][nH][c:2]1F.[SH2:3] (loss of hydrogen sulfide): broken C1–H4, C2–S3; formed S3–H4; ΔE +41 ± 2 kJ/mol

FC1=NC[NH:1][C:2]1(F)[SH:3] → FC1=NC[N:1]=[C:2]1F.[SH2:3] (loss of hydrogen sulfide): broken N1–H4, C2–S3; formed S3–H4; ΔE +44 ± 2 kJ/mol

CC[C:1](OCN)([OH:2])[F:3] → CC[C:1](OCN)=[O:2].[FH:3] (loss of hydrogen fluoride): broken C1–F3, O2–H4; formed F3–H4; ΔE -4 ± 2 kJ/mol

CC[C:1](F)([OH:2])[O:3]CN → CC[C:1](F)=[O:2].NC[OH:3] (fragmentation): broken C1–O3, O2–H4; formed O3–H4; ΔE +34 ± 2 kJ/mol

CCC(O)(F)[O:1][CH2:2][NH2:3] → CCC(O)(F)[OH:1].[CH2:2]=[NH:3] (fragmentation): broken O1–C2, N3–H4; formed O1–H4; ΔE +78 ± 2 kJ/mol

Cl[C@]12N=N[C@H:3]1O2.NN1CC[CH:2]=[CH:1]1 → NN1CC[CH2:2][C@@H:1]1[C@@:3]12N=N[C@]1(Cl)O2 (addition): broken C3–H4; formed C1–C3, C2–H4; ΔE -113 ± 4 kJ/mol

COC=[C:1]=C/C=C(/[SiH3])[CH3:2] → CO/C=[CH:1]\C=C/C([SiH3])=[CH2:2] ([1,5] hydrogen shift): broken C2–H3; formed C1–H3; ΔE -53 ± 3 kJ/mol

CO[CH:1]=C=C/C=[C:2](\C)[SiH3] → CO[C:1]#C/C=C\[CH:2](C)[SiH3] ([1,5] hydrogen shift): broken C1–H3; formed C2–H3; ΔE +38 ± 3 kJ/mol

C/C([SiH3])=C\[CH:4]=C=[CH:3][O:2][CH3:1] → C/C([SiH3])=C\[CH2:4]C#[CH:3].[CH2:1]=[O:2] (loss of formaldehyde): broken C1–H5, O2–C3; formed C4–H5; ΔE +69 ± 3 kJ/mol

COC=C=C/[CH:1]=[C:2](\C)[SiH3:3] → COC=C=C[C@@H:1]1[C@@H:2](C)[SiH2:3]1 (rearrangement): broken Si3–H4; formed C1–Si3, C2–H4; ΔE +49 ± 3 kJ/mol

C/C=N\C[N:1]1N(C)C[NH:3][CH2:2]1 → C/C=N\C[NH:1]N(C)C[N:3]=[CH2:2] (rearrangement): broken N1–C2, N3–H4; formed N1–H4; ΔE +59 ± 3 kJ/mol

O=[C:1]=C(SCS)[PH:2][Cl:3] → O=[C:1](C(SCS)=[PH:2])[Cl:3] ([1,3] shift of a group): broken P2–Cl3; formed C1–Cl3; ΔE +61 ± 2 kJ/mol

O=[C:1]=C(PCl)[S:2]C[SH:3] → [O-][C:1]1=C(PCl)[SH+:2]C[S:3]1 (rearrangement): broken S3–H4; formed C1–S3, S2–H4; ΔE +59 ± 2 kJ/mol

O=[C:1]=C(SCS)[PH:2]Cl → O=[CH:1]/C(SCS)=[P:2]/Cl ([1,3] hydrogen shift): broken P2–H3; formed C1–H3; ΔE +2 ± 2 kJ/mol

ClPC(SC[SH:3])=[C:2]=[O:1] → ClPC1=[C:2]([OH:1])[S:3]CS1 (rearrangement): broken S3–H4; formed O1–H4, C2–S3; ΔE -25 ± 2 kJ/mol

O=[C:1]=C(PCl)[S:2][CH2:3][SH:4] → O=[CH:1]C(PCl)=[S:2].[CH2:3]=[S:4] (fragmentation): broken S2–C3, S4–H5; formed C1–H5; ΔE +140 ± 2 kJ/mol

C[C@@](N)(Br)N[C@:1]12[CH2:2][N:3]1[O:4]2 → CC(N)(Br)N[C:1]([N:3]=[CH2:2])=[O:4] (rearrangement): broken C1–C2, N3–O4; ΔE -366 ± 3 kJ/mol

C[C@@](N)(Br)N[C@:1]12[CH2:2][N:3]1[O:4]2 → CC(N)(Br)N[C:1](=[CH2:2])[N:3]=[O:4] (rearrangement): broken C1–O4, C2–N3; ΔE -82 ± 3 kJ/mol

CC[C@H]1C[C@H:1](C)[P:2]1[O:3]/C=[N:4]/C → CCC1C[C:1](C)=[P:2]1.C[NH:4]C=[O:3] (fragmentation): broken C1–H5, P2–O3; formed N4–H5; ΔE +74 ± 3 kJ/mol

C[C@](O)(Cl)C(=[O:1])[C@@H:2]1C[N:3]1[SH:4] → CC(O)(Cl)/C([OH:1])=[CH:2]/C[N:3]=[S:4] (rearrangement): broken C2–N3, S4–H5; formed O1–H5; ΔE +22 ± 9 kJ/mol

C[C@:1](C(=O)[C@@H]1CN1S)([OH:2])[Cl:3] → C[C:1](C(=O)C1CN1S)=[O:2].[ClH:3] (loss of hydrogen chloride): broken C1–Cl3, O2–H4; formed Cl3–H4; ΔE +51 ± 3 kJ/mol

C[C@](O)(Cl)C(=O)[C@@H]1C[N:1]1[SH:2] → CC(O)(Cl)C(=O)C1C[NH+:1]1[S-:2] ([1,2] hydrogen shift): broken S2–H3; formed N1–H3; ΔE +35 ± 3 kJ/mol

C[C@](O)(Cl)C(=[O:1])[C@@H:2]1[CH2:3][N:4]1S → CC(O)(Cl)/C([OH:1])=[CH:2]/[CH:3]=[N:4]/S (rearrangement): broken C2–N4, C3–H5; formed O1–H5; ΔE -88 ± 3 kJ/mol

O=C([C@@H]1CN1S)[C@:2](O)([CH3:1])[Cl:3] → O=C(C1CN1S)[C:2](O)=[CH2:1].[ClH:3] (loss of hydrogen chloride): broken C1–H4, C2–Cl3; formed Cl3–H4; ΔE +65 ± 3 kJ/mol